Calculated relative energies of isomers, kJ/mol (gas phase, electronic energies; best shapes found; from a machine-learned potential, ±2 kJ/mol)

C=C(CC)C(C)Cl  0
C=CC(C)(Cl)CC  0
CC[C@@]1(C)C[C@@H]1Cl  34